Calculated reactions, lowest barriers found (electronic energies, gas phase; reactants and products apart; closed-shell steps only)

Reactions of C1=CC2=CN2C1.N#CC(=N)CN
→ N#C[C@]1(CN)N[C@@H]2C=C3[C@H]1N3C2: barrier 15.3 ± 0.9 kcal/mol; ΔE = -32.0 ± 0.8 kcal/mol

Reactions of C=C(O)C#CC(N)(N)OCC
→ C=C(O)C=C=C(N)N.CC=O: barrier 43.8 ± 0.8 kcal/mol; ΔE = 0.6 ± 0.8 kcal/mol
→ C=C(O)C#CC(=N)N.CCO: barrier 44.6 ± 0.8 kcal/mol; ΔE = 6.8 ± 0.8 kcal/mol
→ C=C(O)C#CC(=N)OCC.N: barrier 53.2 ± 0.8 kcal/mol; ΔE = 4.3 ± 0.8 kcal/mol
→ CCOC(N)(N)C#CC(C)=O: barrier 59.7 ± 0.8 kcal/mol; ΔE = -10.2 ± 0.8 kcal/mol
→ CCOC1(N)NC1=C=C(C)O: barrier 66.2 ± 0.8 kcal/mol; ΔE = 18.8 ± 0.8 kcal/mol
→ C=C1O/C1=C/C(N)(N)OCC: barrier 73.2 ± 0.8 kcal/mol; ΔE = 15.3 ± 0.8 kcal/mol

Reactions of C[C@H](NO)N(C)O[C@H](S)CCl
→ CC(NO)N(C)O.S=CCCl: barrier 43.2 ± 0.8 kcal/mol; ΔE = 18.5 ± 0.8 kcal/mol
→ CC(NO)[NH+](C)O[C-](S)CCl: barrier 55.4 ± 0.8 kcal/mol; ΔE = 53.3 ± 0.8 kcal/mol
→ CC(=N)N(C)OC(S)CCl.O: barrier 60.8 ± 0.8 kcal/mol; ΔE = -34.5 ± 0.8 kcal/mol
→ C=C(S)ON(C)C(C)NO.Cl: barrier 64.2 ± 0.8 kcal/mol; ΔE = 16.0 ± 0.8 kcal/mol

Reactions of O=P(O)(O)OCS
→ O[P+](O)(O)OC[S-]: barrier 20.5 ± 0.5 kcal/mol; ΔE = 18.6 ± 0.5 kcal/mol
→ C=S.O=P(O)(O)O: barrier 47.4 ± 0.5 kcal/mol; ΔE = 17.1 ± 0.5 kcal/mol
→ O=P([O-])([OH2+])OCS: barrier 48.3 ± 0.5 kcal/mol; ΔE = 31.2 ± 0.5 kcal/mol

Reactions of C=C=NC1(NC)CCN=NC1
→ C/N=C1\CCN=NC1.CC#N: barrier 20.5 ± 0.8 kcal/mol; ΔE = -12.1 ± 0.8 kcal/mol

Reactions of C/C=C(\F)OC.S[C@]12CC[C@H]1O2
→ CC[C@@](F)(OC)S[C@]12CC[C@H]1O2: barrier 33.0 ± 0.9 kcal/mol; ΔE = -27.6 ± 0.8 kcal/mol

Reactions of C=C(N=O)OC.FC#CC1NN1
→ COC(C)(N=O)C(F)=C=C1NN1: barrier 33.8 ± 0.8 kcal/mol; ΔE = -27.2 ± 0.9 kcal/mol

Reactions of S=C(Cl)C1(Br)CC1
→ ClC1=C(Br)CCS1: barrier 42.9 ± 2.1 kcal/mol; ΔE = -21.4 ± 0.5 kcal/mol
→ C=C/C(Br)=C(\S)Cl: barrier 46.0 ± 2.1 kcal/mol; ΔE = -3.7 ± 0.5 kcal/mol
→ Cl[C@]12CC[C@@]1(Br)S2: barrier 52.9 ± 2.1 kcal/mol; ΔE = 1.1 ± 0.5 kcal/mol
→ C=C(CBr)C(=S)Cl: barrier 53.1 ± 2.1 kcal/mol; ΔE = -11.1 ± 0.5 kcal/mol
→ ClC(SBr)=C1CC1: barrier 55.0 ± 2.1 kcal/mol; ΔE = 11.9 ± 0.5 kcal/mol
→ ClC1(Br)SC12CC2: barrier 56.5 ± 0.5 kcal/mol; ΔE = 12.4 ± 0.5 kcal/mol
→ S=C=C(Br)CCCl: barrier 66.6 ± 0.5 kcal/mol; ΔE = -2.7 ± 0.5 kcal/mol

Reactions of C[C@H]1C=C2[C@@H](N)CSNN21
→ C/C=C\C1=NNSCC1N: barrier 28.1 ± 0.7 kcal/mol; ΔE = -20.5 ± 0.7 kcal/mol
→ C=C(N)C1=CC(C)N1NS: barrier 78.8 ± 0.7 kcal/mol; ΔE = 9.4 ± 0.7 kcal/mol

Reactions of CC[C@H](N)[C@H](C)P
→ C=C.CC(P)[CH-][NH3+]: barrier 88.4 ± 0.5 kcal/mol; ΔE = 88.1 ± 0.5 kcal/mol
→ C/C=C/N.CCP: barrier 101.3 ± 0.5 kcal/mol; ΔE = 19.7 ± 0.5 kcal/mol
→ CCC=N.CCP: barrier 102.7 ± 0.5 kcal/mol; ΔE = 17.5 ± 0.5 kcal/mol

Reactions of COP(=O)(O)O.NN
→ COP(O)(O)(O)NN: barrier 28.5 ± 0.6 kcal/mol; ΔE = 12.9 ± 0.6 kcal/mol
→ CNN.O=P(O)(O)O: barrier 59.3 ± 0.6 kcal/mol; ΔE = -6.6 ± 0.6 kcal/mol

Reactions of C1=C2SNCN2C1
→ C=CC1=NCNS1: barrier 20.7 ± 0.5 kcal/mol; ΔE = -32.2 ± 0.5 kcal/mol
→ C=NSC1=NCC1: barrier 66.3 ± 0.5 kcal/mol; ΔE = -7.1 ± 0.5 kcal/mol